Computed reactions, easiest found (gas phase, no zero-point energy; products in contact; closed-shell steps only)

product, barrier, reaction energy (kcal/mol)

From C=C(CN)CC([O-])F
C=C([CH-]N)CC(O)F	26.5 ± 0.6	22.0 ± 0.6  ([1,5] hydrogen shift)
NC[C-]1COC(F)C1	36.9 ± 0.6	36.5 ± 0.6  (ring closure (ring of 5))
C=C([CH-]C(O)F)CN	43.2 ± 0.6	20.5 ± 0.6  ([1,3] hydrogen shift)
C=C(CN)C[C-](O)F	78.1 ± 0.6	43.1 ± 0.6  ([1,2] hydrogen shift)

From C=C(CC([O-])CCO)N(C)C
C=C(CC(CCO)OC)[N-]C	75.0 ± 0.8	3.5 ± 0.8  ([1,5] shift of a group)

From C=CCC([O-])C1CCC1
C=[C-]CC(O)C1CCC1	23.4 ± 0.4	21.1 ± 0.4  ([1,4] hydrogen shift)
[CH-]1COC(C2CCC2)C1	26.0 ± 0.4	24.6 ± 0.4  (ring closure (ring of 5))
C=C[CH-]C(O)C1CCC1	35.3 ± 0.4	8.7 ± 0.4  ([1,3] hydrogen shift)
C=CCC(O)[C-]1CCC1	43.9 ± 0.4	27.3 ± 0.4  ([1,3] hydrogen shift)
C=CC1CCC1.C=C[O-]	51.2 ± 0.5	3.6 ± 0.4
C=CC[C@@H]1O[C@@H]1CC[CH2-]	53.7 ± 0.4	46.0 ± 0.5
C=CCC1[CH-]CCCO1	68.8 ± 0.7	19.1 ± 0.4  ([1,3] shift of a group)

From C=CCC(=C)CC[O-]
C=C[CH-]C(=C)CCO	10.4 ± 0.3	-7.9 ± 0.3  ([1,5] hydrogen shift)
[CH-]=C(CC=C)CCO	19.3 ± 0.3	17.9 ± 0.3  ([1,5] hydrogen shift)
C=CC[C-]1CCOC1	24.3 ± 0.3	21.7 ± 0.3  (ring closure (ring of 5))
C=CCC(=C)[CH-]CO	33.6 ± 0.4	5.9 ± 0.3  ([1,3] hydrogen shift)
C=COCCC(=C)[CH2-]	39.1 ± 0.3	17.4 ± 2.0  ([1,5] shift of a group)
C=CCC(=C)CO[CH2-]	53.1 ± 0.4	46.3 ± 0.3  ([2,3] sigmatropic shift)

From C=CCC([O-])NC(C)=O
C=CCC=O.CC(=N)[O-]	7.2 ± 0.6	4.8 ± 0.6  (dissociation)
C=CCC(O)/N=C(/C)[O-]	19.4 ± 0.6	-9.7 ± 0.6  ([1,3] hydrogen shift)
C=CCC(O)NC(=C)[O-]	22.4 ± 0.6	6.5 ± 0.6  ([1,5] hydrogen shift)
C=[C-]CC(O)NC(C)=O	27.9 ± 0.6	24.7 ± 0.6  ([1,4] hydrogen shift)
CC(=O)NC1C[CH-]CO1	28.9 ± 0.6	28.1 ± 0.6  (ring closure (ring of 5))
C=CCC=N.CC(=O)[O-]	33.5 ± 0.6	-8.4 ± 0.6
C=C[CH-]C(O)NC(C)=O	40.4 ± 0.6	14.0 ± 0.6  ([1,3] hydrogen shift)

From C=C(CC[O-])P(C)C
CP(C)[C-]1CCOC1	14.4 ± 0.6	6.5 ± 0.6  (ring closure (ring of 5))
[CH-]=C(CCO)P(C)C	14.7 ± 0.6	12.4 ± 0.6  ([1,5] hydrogen shift)
C=C([CH-]CO)P(C)C	32.1 ± 0.6	2.5 ± 0.6  ([1,3] hydrogen shift)
C=C(CCOC)[P-]C	64.3 ± 0.6	3.0 ± 0.6  ([1,5] shift of a group)

From C=C(CC#N)CC([O-])C#CC
C=C([CH-]C#N)CC(O)C#CC	2.3 ± 0.8	-7.7 ± 0.8  ([1,5] hydrogen shift)
C=C(CC#N)CC=O.[C-]#CC	20.5 ± 0.8	17.8 ± 0.8  (dissociation)
[CH-]=C(CC#N)CC(O)C#CC	25.4 ± 0.8	24.9 ± 0.8  ([1,5] hydrogen shift)
CC#CC1C[C-](CC#N)CO1	25.8 ± 0.8	23.9 ± 0.8  (ring closure (ring of 5))
C=C(CC#N)CC(O)C#C[CH2-]	33.5 ± 0.8	9.0 ± 0.8  ([1,5] hydrogen shift)
C=C([CH-]C(O)C#CC)CC#N	35.6 ± 0.8	11.4 ± 0.8  ([1,3] hydrogen shift)
C=C(CC#N)CC(O)=C=[C-]C	54.1 ± 0.8	18.0 ± 0.8  ([1,2] hydrogen shift)

From C#CC(=C)CC[O-]
[CH-]=C1OCCC1=C	9.4 ± 0.3	-1.0 ± 0.3  (ring closure (ring of 5))
C#CC(=[CH-])CCO	11.6 ± 0.3	9.2 ± 0.3  ([1,5] hydrogen shift)
C=C1[C-]=COCC1	11.6 ± 0.3	-7.3 ± 0.3  (ring closure (ring of 6))
[CH-]=C=C1CCOC1	11.7 ± 0.3	0.0 ± 0.3  (ring closure (ring of 5))
C#CC(=C)[CH-]CO	29.6 ± 0.3	0.9 ± 0.3  ([1,3] hydrogen shift)